Calculated reactions, lowest barriers found (gas phase, no zero-point energy; products apart; machine-learned potential)

**NSC1=C2CCCN2OC1**

| product | barrier (kcal/mol) | reaction energy (kcal/mol) |
|---|---|---|
| NSC1(C2=NCCC2)CO1 | 35 ± 2 | -19 ± 1 |
| NSC(C=O)C1=NCCC1 | 40 ± 2 | -41 ± 1 |
| N.S=C1CON2CCC=C12 | 56 ± 2 | +7 ± 1 |
| NS/C(CO)=C1\CCC=N1 | 69 ± 1 | -35 ± 1 |
| CCCc1nocc1SN | 71 ± 1 | -23 ± 1 |

**C=CC/C(C)=C(/C)NO**

| product | barrier (kcal/mol) | reaction energy (kcal/mol) |
|---|---|---|
| C/C(=N\O)[C@]1(C)C[C@@H]1C | 30 ± 1 | -13 ± 1 |
| C=CC[C@H](C)[C@]1(C)NO1 | 70 ± 1 | +2 ± 1 |